Calculated reaction path (gas phase, no zero-point energy; from a machine-learned potential, ±0.7 kcal/mol)

BrCCCc1cccs1 → Br.C=CCc1cccs1 (loss of hydrogen bromide)

Reactant (Å):
C 1.357 0.108 -0.268
C 0.954 1.577 -0.421
C -0.074 2.037 0.589
Br 0.614 1.935 2.413
C 0.192 -0.829 -0.322
C -0.412 -1.479 0.717
C -1.534 -2.257 0.317
C -1.768 -2.179 -1.025
S -0.625 -1.166 -1.802
H 1.855 -0.031 0.690
H 2.080 -0.140 -1.046
H 0.517 1.731 -1.412
H 1.841 2.207 -0.353
H -0.963 1.415 0.581
H -0.344 3.077 0.446
H -0.061 -1.393 1.736
H -2.136 -2.846 0.992
H -2.538 -2.667 -1.598

Transition state (Å), 60.4 kcal/mol above it:
C 1.135 0.038 -0.148
C 0.677 1.479 -0.224
C -0.031 2.051 0.828
Br 2.122 3.219 1.987
C 0.026 -0.929 -0.435
C -0.647 -1.715 0.457
C -1.686 -2.479 -0.146
C -1.782 -2.254 -1.488
S -0.612 -1.122 -2.022
H 1.515 -0.159 0.855
H 1.965 -0.110 -0.839
H 0.587 1.947 -1.196
H 1.515 2.183 0.395
H -0.145 1.539 1.773
H -0.492 3.023 0.735
H -0.400 -1.752 1.508
H -2.324 -3.164 0.388
H -2.466 -2.697 -2.192

Product (Å), at 20.3 kcal/mol:
C 0.698 0.206 0.211
C 0.027 1.535 0.013
C -0.286 2.371 1.002
Br 3.540 2.742 0.897
C -0.113 -0.935 -0.326
C -0.803 -1.881 0.380
C -1.492 -2.808 -0.452
C -1.314 -2.547 -1.779
S -0.308 -1.180 -2.019
H 0.871 0.037 1.275
H 1.680 0.222 -0.273
H -0.212 1.805 -1.010
H 2.128 2.708 0.719
H -0.073 2.122 2.035
H -0.773 3.315 0.809
H -0.815 -1.908 1.460
H -2.087 -3.628 -0.082
H -1.715 -3.080 -2.623

Bond lengths, start to saddle to product (Å; atoms in order): C2-H13 1.09, 1.26, 2.51; C3-Br4 1.95, 2.71, 3.85; Br4-H13 3.04, 1.99, 1.42


CC1=N[C@@H](O)[C@](C)(F)O1 → CC(=N)OC(C)(F)C=O

Reactant (Å):
C -2.312 1.116 0.880
C -1.209 0.405 0.195
N -1.138 0.105 -1.039
C 0.172 -0.500 -1.226
O 1.028 0.382 -1.905
C 0.697 -0.732 0.201
C 2.134 -0.437 0.496
F 0.425 -2.046 0.528
O -0.156 0.064 0.996
H -1.924 2.017 1.355
H -2.733 0.484 1.659
H -3.077 1.378 0.159
H 0.082 -1.453 -1.747
H 0.505 0.788 -2.602
H 2.360 0.591 0.235
H 2.314 -0.602 1.556
H 2.768 -1.100 -0.087

Transition state (Å), 49.4 kcal/mol above it:
C -2.049 1.420 0.702
C -1.134 0.400 0.152
N -1.079 -0.006 -1.081
C 0.276 -0.630 -1.269
O 0.835 0.406 -1.928
C 0.697 -0.900 0.189
C 2.105 -0.584 0.570
F 0.387 -2.196 0.502
O -0.214 -0.091 0.971
H -1.466 2.248 1.104
H -2.627 0.988 1.517
H -2.719 1.774 -0.073
H 0.205 -1.585 -1.802
H -0.615 0.749 -1.845
H 2.335 0.428 0.247
H 2.232 -0.686 1.644
H 2.769 -1.274 0.056

Product (Å), at 14.4 kcal/mol:
C -1.904 1.630 0.691
C -1.166 0.575 -0.066
N -1.447 0.032 -1.172
C 0.971 -0.627 -1.468
O 1.588 0.317 -1.888
C 0.731 -0.813 0.037
C 2.030 -0.863 0.793
F 0.064 -2.004 0.205
O -0.038 0.214 0.602
H -1.251 2.484 0.859
H -2.203 1.243 1.663
H -2.784 1.948 0.140
H 0.626 -1.459 -2.097
H -2.300 0.412 -1.562
H 2.577 0.060 0.621
H 1.820 -0.981 1.853
H 2.623 -1.705 0.443

Bond lengths, start to saddle to product (Å; atoms in order): N3-C4 1.46, 1.50, 2.52; O5-H14 0.96, 1.49, 3.90; N3-H14 2.37, 1.17, 1.01


COCC(Br)CCB(O)O → Br.COC/C=C/CB(O)O (loss of hydrogen bromide)

Reactant (Å):
C -2.181 0.472 -0.364
C -0.879 -0.359 -0.314
C 0.181 0.183 0.624
Br 0.758 1.964 0.031
B -2.504 1.078 -1.795
O -3.705 0.901 -2.420
O -1.593 1.803 -2.492
C 1.393 -0.712 0.706
O 2.253 -0.241 1.707
C 3.446 -0.991 1.763
H -2.096 1.308 0.337
H -3.013 -0.134 0.001
H -0.436 -0.463 -1.307
H -1.105 -1.372 0.029
H -0.217 0.357 1.621
H -4.314 0.376 -1.904
H -0.788 1.957 -1.990
H 1.050 -1.728 0.947
H 1.901 -0.747 -0.266
H 3.997 -0.921 0.822
H 3.241 -2.046 1.974
H 4.049 -0.576 2.565

Transition state (Å), 51.0 kcal/mol above it:
C -2.138 0.509 -0.376
C -0.808 -0.224 -0.365
C 0.137 0.015 0.648
Br 1.270 2.046 -0.989
B -2.590 0.943 -1.846
O -3.813 0.615 -2.354
O -1.784 1.658 -2.658
C 1.319 -0.846 0.855
O 2.031 -0.394 1.965
C 3.244 -1.105 2.128
H -2.028 1.422 0.216
H -2.890 -0.103 0.126
H -0.057 0.438 -1.010
H -0.769 -1.210 -0.822
H 0.032 0.868 1.308
H -4.345 0.101 -1.750
H -0.935 1.921 -2.276
H 0.970 -1.882 0.995
H 1.918 -0.821 -0.066
H 3.899 -0.956 1.267
H 3.055 -2.175 2.256
H 3.721 -0.715 3.021

Product (Å), at 16.9 kcal/mol:
C -2.335 0.287 -0.104
C -1.016 -0.405 0.029
C 0.084 0.123 0.568
Br 1.629 2.124 -2.340
B -2.724 0.652 -1.603
O -4.020 0.749 -2.015
O -1.794 0.922 -2.553
C 1.390 -0.592 0.632
O 1.804 -0.673 1.981
C 3.065 -1.291 2.089
H -2.317 1.219 0.470
H -3.120 -0.332 0.340
H 1.593 2.216 -0.928
H -0.953 -1.413 -0.373
H 0.052 1.119 1.001
H -4.647 0.540 -1.325
H -0.892 0.876 -2.229
H 1.293 -1.596 0.200
H 2.156 -0.060 0.051
H 3.831 -0.725 1.548
H 3.040 -2.310 1.693
H 3.323 -1.322 3.143

Changing bonds at start, saddle and product (Å; atoms numbered as listed): C2-H13 1.09, 1.19, 3.82; C3-Br4 1.96, 2.84, 3.85; Br4-H13 3.02, 2.08, 1.42